Computed barriers and reaction energies (gas phase, no zero-point energy; relative to separate molecules; from a machine-learned potential, ±2 kJ/mol)

reactant: C=[C:2]=[CH:1]OC(C)=O.[O+](=[O:3])[O-:4]
product: C=[C:2]1[CH:1](OC(C)=O)[O:3]O[O:4]1
bonds: formed C1-O3, C2-O4
reaction energy: -314 kJ/mol
barrier: 13 kJ/mol

reactant: CC(=O)OC=[C:1]=[CH2:2].[O+](=[O:3])[O-:4]
product: CC(=O)O/C=[C:1]1/[CH2:2][O:4]O[O:3]1
bonds: formed C1-O3, C2-O4
reaction energy: -283 kJ/mol
barrier: 26 kJ/mol